Computed reactions, easiest found (electronic energies, gas phase; products apart; machine-learned potential)

reaction, barrier, reaction energy (kcal/mol)
CC[C@@H]1[C@@H](C)[C@]1(C)OCBr >> C=O.CC/C=C(/C)C(C)Br  55 ± 1  5 ± 1
CC[C@@H]1[C@@H](C)[C@]1(C)OCBr >> C/C=C(\CC)C(C)OCBr  77 ± 1  -9 ± 1
CC[C@@H]1[C@@H](C)[C@]1(C)OCBr >> C/C=C/C(C)(CC)OCBr  78 ± 2  -7 ± 1
CC[C@@H]1[C@@H](C)[C@]1(C)OCBr >> CCC1C(C)=C1C.OCBr  82 ± 1  37 ± 1